Calculated reaction energies (gas phase, electronic energies; closed-shell steps only; ±0.4 kcal/mol)

Reactions of C=CP1CC1O

| product | reaction energy (kcal/mol) | kind |
|---|---|---|
| C/C=P\CC=O | -11.3 |  |
| C/C=P/CC=O | -12.0 |  |
| C=CPCC=O | -8.5 |  |
| OC1CC=PC1 | -21.7 | [1,3] shift of a group |
| OC1CCC=P1 | -18.0 | [1,3] shift of a group |
| C=CP(=C)=CO | 39.2 | ring opening |
| C=C/P=C\CO | 2.4 |  |
| C=CP(C)C=O | -11.0 |  |

Reactions of C=CC(N=C=O)c1ccco1

| product | reaction energy (kcal/mol) | kind |
|---|---|---|
| O=C1CCC(c2ccco2)=N1 | -18.3 |  |
| C/C=C(\N=C=O)c1ccco1 | -9.9 | [1,3] hydrogen shift |

Reactions of C=C=C(C)P(Cl)C#CCN

| product | reaction energy (kcal/mol) | kind |
|---|---|---|
| CC#CCC(=C=PCl)CN | -1.0 | [3,3] sigmatropic shift |
| C=C=C1CC(CN)C#P1Cl | 41.6 |  |
| C=C=C(C)P(Cl)/C=C1\CN1 | 7.7 |  |